FC(F)/C=C/CCl with 10 partners: lowest computed barriers found (gas phase, electronic energies; relative to separate molecules; closed-shell steps only; ±0.7 kcal/mol)

| partner | products | barrier (kcal/mol) | reaction energy (kcal/mol) |
|---|---|---|---|
| ozone | FC(F)[C@@H]1OOO[C@H]1CCl | 4.6 | -55.4 |
| dimethylborane | CB(C)C(CCl)CC(F)F | 5.2 | -36.0 |
| methylenetrimethylphosphorane | CP(C)(C)(F)CC(/C=C\F)CCl | 14.3 | -40.9 |
| phosphaethene | CPC(/C=C\Cl)C(F)F | 16.4 | -31.5 |
| nitric acid | ON1O[C@@H](CCl)[C@H](C(F)F)O1 | 29.4 | -9.8 |
| hydrogen bromide | FC(F)CC(Br)CCl | 36.4 | -22.5 |
| hydrazine | NNC(CCl)CC(F)F | 41.1 | -24.9 |
| methanethiol | CSC(CCl)CC(F)F | 45.6 | -24.7 |
| hydrogen fluoride | FC(F)CC(F)CCl | 47.4 | -14.5 |
| ethanol | CCOC(CCl)CC(F)F | 51.0 | -20.6 |